Calculated reaction energies (gas phase, no zero-point energy; ±1.1 kcal/mol)

reactant: COC(=O)C1=[CH:2][C:1]([O-])([CH2:3]C#N)C=CC1=O
product: CO/C([O-])=C1/C(=O)C=C[C:1](=O)[CH:2]1[CH2:3]C#N
bonds: broken C1–C3; formed C2–C3
reaction energy: -23.1 kcal/mol

reactant: COC(=O)C1=C[C:2]([O-])([CH2:3]C#N)[CH:1]=CC1=O
product: COC(=O)C1=C[C:2](=O)[CH:1]([CH2:3]C#N)C=C1[O-]
bonds: broken C2–C3; formed C1–C3
reaction energy: -11.1 kcal/mol